Loss of hydrogen sulfide: 10 computed examples (gas phase, electronic energies; products apart; closed-shell steps only)

reaction energy, barrier in kcal/mol
C/C(NC=O)=C(\O)CS | C=C(O)/C(C)=N/C=O.S | 21.6 ± 0.6 | 44.5 ± 0.6
CC(O)(S)/C=C/C(=O)CO | CC(=O)/C=C/C(=O)CO.S | 9.2 ± 0.7 | 45.2 ± 0.7
CC1=C(CS)NO1 | C=C1NOC1=C.S | 19.0 ± 0.5 | 51.9 ± 0.5
CC[C@@](O)(S)[C@@](N)(F)C(=S)Cl | CCC(=O)C(N)(F)C(=S)Cl.S | 9.4 ± 0.8 | 54.3 ± 0.8
CC/C=C(\CC)C(C)S | C=C/C(=C/CC)CC.S | 18.4 ± 0.6 | 62.1 ± 2.1
C[C@@H]1C[C@@H]2C[C@H]1[C@]2(C)S | C=C1[C@@H]2C[C@@H](C)[C@H]1C2.S | 24.1 ± 0.6 | 64.7 ± 0.7
C=CC/C(=C\C)CS | C=CCC(=C)C=C.S | 18.5 ± 0.6 | 68.7 ± 2.1
SCC1=CCCOC1 | C=C1C=CCOC1.S | 18.7 ± 0.6 | 70.4 ± 0.7
CNC(C)CS | C=C(C)NC.S | 13.7 ± 0.4 | 75.4 ± 0.4
CC(N)(F)CCCS | C=CCC(C)(N)F.S | 19.7 ± 0.6 | 76.6 ± 0.6